Isomers, calculated energies in eV (gas phase, no zero-point energy; best shapes found)

isomer,energy
CN1[S+]2/C(=C/[NH-])C12Cl,0.00
C=NSC1=C(Cl)NC1,0.43 ± 0.02
CN1SC2=CNC21Cl,1.81 ± 0.02

---

isomer,energy
CC(=N)CCO,0.00
CC/C(C)=[NH+]/[O-],1.57 ± 0.02
CC1(NO)CC1,2.10 ± 0.02
CC1([NH2+][O-])CC1,2.96 ± 0.02

---

isomer,energy
[O-]/C(=C\c1ccc(Cl)cc1)Cc1cccs1,0.00
O/C(=C\c1ccc(Cl)cc1)[CH-]c1cccs1,0.73 ± 0.05
ClC1=CC2OC(Cc3cccs3)=C[C-]2C=C1,1.98 ± 0.05

---

isomer,energy
O=C(Cl)C1=CCSC1,0.00
C/C=C(\C=S)C(=O)Cl,0.75 ± 0.02
C=C/C(=C/S)C(=O)Cl,0.75 ± 0.02
C=CC(=C)SC(=O)Cl,0.77 ± 0.02
C=CC1(C(=O)Cl)CS1,0.88 ± 0.02
C=CC1(Cl)SCC1=O,1.13 ± 0.02

---

isomer,energy
CO/C=C(/C)[O-],0.00
[CH2-]/C(O)=C/OC,1.40 ± 0.01
CO/[C-]=C(/C)O,1.45 ± 0.01

---

isomer,energy
C/C([O-])=C\C(C)C,0.00
[CH2-]/C(O)=C\C(C)C,1.13 ± 0.01
C/C(O)=[C-]\C(C)C,1.55 ± 0.01
[CH2-]C(C)/C=C(\C)O,2.20 ± 0.09